Computed reactions, easiest found (gas phase, no zero-point energy; relative to separate molecules; products apart, ions in contact; closed-shell steps only; from a machine-learned potential)

Start: C=C(C)/N=C\C(C)=O
1. CC1=CN=C(C)CO1; barrier 23.8 ± 0.6 kcal/mol   ΔE = -9.2 ± 0.6 kcal/mol  (ring closure (ring of 6))
2. CC(=O)C1CC(C)=N1; barrier 32.0 ± 0.6 kcal/mol   ΔE = -3.1 ± 0.6 kcal/mol  (ring closure (ring of 4))
3. CC1=N[C@@H]2O[C@]2(C)C1; barrier 48.0 ± 0.6 kcal/mol   ΔE = -4.2 ± 0.6 kcal/mol
4. C=C(O)/C=N\C(=C)C; barrier 69.3 ± 0.6 kcal/mol   ΔE = 4.9 ± 0.6 kcal/mol  ([1,3] hydrogen shift)

---

Start: N[C@@H]1[C@H]2CC(=O)[C@@H]1C2
1. N=CC1CCC(=O)C1; barrier 42.6 ± 2.1 kcal/mol   ΔE = -16.5 ± 0.6 kcal/mol
2. C=CC(=O)C/C=C/N; barrier 49.2 ± 0.6 kcal/mol   ΔE = 2.9 ± 0.6 kcal/mol
3. [NH3+][CH-]C1C=CC(=O)C1; barrier 76.6 ± 0.6 kcal/mol   ΔE = 46.7 ± 0.6 kcal/mol
4. N[C@@H]1[C@H]2C=C(O)[C@@H]1C2; barrier 83.5 ± 0.6 kcal/mol   ΔE = 24.8 ± 0.6 kcal/mol  ([1,3] hydrogen shift)
5. [NH3+][CH-]C1C=CCC1=O; barrier 87.4 ± 2.1 kcal/mol   ΔE = 45.5 ± 0.6 kcal/mol

---

Start: CC1=CNNS1.NC/C(S)=C/F
1. C[C@@]1([C@@H](F)C(=S)CN)CNNS1; barrier 23.2 ± 0.8 kcal/mol   ΔE = -25.6 ± 0.9 kcal/mol  (addition)

---

Start: CCPSCC.O=CC(=S)CCl
1. CCS[PH]1(CC)SC1(C=O)CCl; barrier 4.9 ± 0.8 kcal/mol   ΔE = -8.4 ± 0.8 kcal/mol  ([2+1] cycloaddition)
2. CCSPCCC(S)(C=O)CCl; barrier 62.9 ± 0.9 kcal/mol   ΔE = -22.3 ± 0.8 kcal/mol  (addition)
3. CCPSCCS/C(=C/O)CCl; barrier 71.3 ± 0.9 kcal/mol   ΔE = -16.7 ± 0.8 kcal/mol  (addition)
4. CCPSCCC(O)C(=S)CCl; barrier 79.3 ± 0.9 kcal/mol   ΔE = -18.3 ± 0.8 kcal/mol  (addition)

---

Start: CC/C=C/ON=C=S
1. CC/C=C/OSC#N; barrier 15.1 ± 2.1 kcal/mol   ΔE = -25.8 ± 0.6 kcal/mol  ([1,3] shift of a group)

---

Start: NC1(SC(=S)Br)CCNC=N1
1. N=C1CCNC=[NH+]1.S=C=S.[Br-]; barrier 57.9 ± 0.8 kcal/mol   ΔE = -1.2 ± 0.8 kcal/mol
2. N=C1CCNC=[NH+]1.S=C([S-])Br; barrier 59.2 ± 0.8 kcal/mol   ΔE = 5.2 ± 0.8 kcal/mol
3. C=C.N=C/N=C(\N)SC(=S)Br; barrier 67.8 ± 0.8 kcal/mol   ΔE = 38.2 ± 0.8 kcal/mol  (retro-[4+2] cycloaddition)
4. C=CC(N)(/N=C\N)SC(=S)Br; barrier 92.9 ± 0.8 kcal/mol   ΔE = 19.8 ± 0.8 kcal/mol

---

Start: CCC(C)C(=C=C=O)C(N)N
1. CC[C@@H](C)C1=C=C([O-])N[C@@H]1[NH3+]; barrier 51.3 ± 0.8 kcal/mol   ΔE = 32.4 ± 0.8 kcal/mol
2. CCC(C)C#CC=O.N=CN; barrier 57.5 ± 0.8 kcal/mol   ΔE = 12.2 ± 0.8 kcal/mol
3. C#CC(C)CC.N=CN.[C-]#[O+]; barrier 59.4 ± 0.9 kcal/mol   ΔE = 12.5 ± 0.8 kcal/mol
4. CC[C@@H](C)C1=CC(=O)N[C@H]1N; barrier 69.7 ± 0.8 kcal/mol   ΔE = -49.9 ± 0.8 kcal/mol
5. CC[C@@H](C)C1=CC(=O)N[C@@H]1N; barrier 71.0 ± 0.8 kcal/mol   ΔE = -50.2 ± 0.8 kcal/mol

---

Start: CCC1=CCC(Br)[Si]1(C)C
1. Br.CCC1=CC=C[Si]1(C)C; barrier 51.5 ± 0.7 kcal/mol   ΔE = 19.2 ± 0.7 kcal/mol  (loss of hydrogen bromide)
2. C.CCC1=[Si](C)C(Br)C=C1; barrier 81.0 ± 0.7 kcal/mol   ΔE = 52.0 ± 0.7 kcal/mol  (loss of methane)
3. C=[Si](C)/C(=C\CCBr)CC; barrier 90.6 ± 0.7 kcal/mol   ΔE = 46.5 ± 0.7 kcal/mol